Calculated reaction energies (gas phase, electronic energies; products apart; ±2 kJ/mol)

reactant: C[C@@](N)(C[SiH3])[C:4]#C[C@H:3](C)[S:2][CH3:1]
product: CC(N)(C[SiH3])[CH:4]=C=[CH:3]C.[CH2:1]=[S:2]
bonds: broken C1–H5, S2–C3; formed C4–H5
reaction energy: 108 kJ/mol

reactant: CS[C@@H](C)C#[C:1][C@@:2](C)(C[SiH3])[NH2:3]
product: CSC(C)C#[CH:1].C[C:2](C[SiH3])=[NH:3]
bonds: broken C1–C2, N3–H4; formed C1–H4
reaction energy: 73 kJ/mol

reactant: C[C@H]1[C@H]([C@@:1](C)([NH2:2])[Cl:3])C[C@@H]1C
product: C[C@H]1[C@H]([C:1](C)=[NH:2])C[C@@H]1C.[ClH:3]
bonds: broken C1–Cl3, N2–H4; formed Cl3–H4
reaction energy: 73 kJ/mol

reactant: CC[N:1]1[CH2:2][O:3][CH:4]1N
product: CC/[N:1]=[CH:4]\N.[CH2:2]=[O:3]
bonds: broken N1–C2, O3–C4
reaction energy: 18 kJ/mol

reactant: CC[N:1]1[CH2:2][O:3][CH:4]1N
product: CC/[N:1]=[CH:4]/N.[CH2:2]=[O:3]
bonds: broken N1–C2, O3–C4
reaction energy: 11 kJ/mol

reactant: CC[N:1]1[CH2:2][O:3][CH:4]1N
product: CC[N:1]=[CH2:2].N[CH:4]=[O:3]
bonds: broken N1–C4, C2–O3
reaction energy: -37 kJ/mol

reactant: CC[N:1]1[CH2:2][O:3][CH:4]1[NH2:5]
product: CC[NH:1][CH:4]=[NH:5].[CH2:2]=[O:3]
bonds: broken N1–C2, O3–C4, N5–H6; formed N1–H6
reaction energy: 10 kJ/mol

reactant: NC1OC[N:3]1[CH2:2][CH3:1]
product: NC1OC[NH:3]1.[CH2:1]=[CH2:2]
bonds: broken C1–H4, C2–N3; formed N3–H4
reaction energy: 100 kJ/mol